Calculated relative energies of isomers, kcal/mol (electronic energies, gas phase; best shapes found; from a machine-learned potential)

C#CCCC(C=O)C1CC1  0.0
C1=CCC(C2CC2)COC=1  15.2 ± 0.4
O[C@@H]1C=C=CC[C@@H]1C1CC1  18.3 ± 0.4

C=CCCC(=O)OO  0.0
C=CCCC1(O)OO1  15.9 ± 0.3
C=CC/C=C(\O)OO  26.6 ± 0.3

O=C(CCO)OO  0.0
OCCC1(O)OO1  16.0 ± 0.3
OOC1(O)CCO1  23.1 ± 0.3
OC/C=C(/O)OO  29.3 ± 0.3

N#COc1cccs1  0.0
C#CCC(=S)OC#N  39.3 ± 0.6
C#C/C=C(/S)OC#N  45.9 ± 0.6
N#COC1C=C=CS1  71.4 ± 2.1

CCC/C=C/C(C=O)B(O)O  0.0
O=CC(CC1CCC1)B(O)O  4.8 ± 0.8
O/C=C(/CC1CCC1)B(O)O  10.1 ± 0.8

C/C=C/OB(O)O  0.0
CC(C=O)B(O)O  15.8 ± 0.5
C/C(=C/O)B(O)O  21.2 ± 0.5
CO/C=C\B(O)O  32.0 ± 0.5
C[C@@H]1B(O)O[C@@H]1O  36.3 ± 0.5